Substituent effects on [R]CC(=O)C=C with silane (addition), computed (electronic energies, gas phase; relative to separate molecules; lowest routes found; machine-learned potential)

R = isopropenyl: C=CC(=O)CC(=C)C.[SiH4] → C=C(C)CC(=O)C(C)[SiH3]

barrier, kcal/mol
C#CCC(=O)C=C.[SiH4] → C#CCC(=O)C(C)[SiH3]: 42.0 ± 0.6
C=CC(=O)CC(=C)C.[SiH4] → C=C(C)CC(=O)C(C)[SiH3]: 44.5 ± 0.6
C=CC(=O)CCCO.[SiH4] → CC([SiH3])C(=O)CCCO: 47.7 ± 0.6
C=CC(=O)CF.[SiH4] → CC([SiH3])C(=O)CF: 41.1 ± 0.5
C=CC(=O)CC(=O)OC.[SiH4] → COC(=O)CC(=O)C(C)[SiH3]: 45.2 ± 2.1
C=CC(C)=O.[SiH4] → CC(=O)C(C)[SiH3]: 44.6 ± 0.4
C=CC(=O)COc1ccccc1.[SiH4] → CC([SiH3])C(=O)COc1ccccc1: 43.0 ± 0.9